[1,3] hydrogen shift, calculated reaction energy and barrier (electronic energies, gas phase; closed-shell steps only; ±0.03 eV)

(reaction energy, barrier; eV)
- C=C(N)[SiH2]C(C)C → CC(=N)[SiH2]C(C)C: -0.02, 2.82
- C=CC(c1cccs1)S(C)=O → C=CC(c1cccs1)[S+]([CH2-])O: 1.27, 2.22
- C=CC(c1ccncc1)S(C)=O → C=C[C-](c1ccncc1)[S+](C)O: 0.94, 2.14
- CC1=[NH+]C(=O)C2=NO[BH2-]N21 → C=C1[NH2+]C(=O)C2=NO[BH2-]N12: 2.29, 3.92
- C=CCS(C)=O → [CH2-]/C=C\[S+](C)O: 1.08, 2.12
- C=C=C(N)C(=O)CC → C=C=C(N)/C(O)=C\C: 0.64, 3.17